Calculated start, saddle point and product (gas phase, electronic energies; from a machine-learned potential, ±0.9 kcal/mol)

Cc1ccc(CC=C=CCF)cc1 → C#C[C@H](CF)[C@H]1C=C(C)C=CC1=C ([3,3] sigmatropic shift)

26
reactant, positions in Å
C 1.959 -2.027 0.036
C 0.777 -2.369 0.477
C -0.403 -2.677 0.951
C -1.597 -1.748 0.923
C 2.975 -1.369 0.914
F 3.367 -0.156 0.355
C -1.291 -0.404 0.325
C -1.664 -0.095 -0.981
C -1.341 1.136 -1.539
C -0.632 2.091 -0.814
C -0.305 3.429 -1.415
C -0.254 1.776 0.491
C -0.582 0.549 1.053
H 2.240 -2.218 -0.992
H -0.547 -3.654 1.399
H -1.957 -1.628 1.948
H -2.403 -2.230 0.367
H 3.873 -1.976 1.009
H 2.560 -1.169 1.900
H -2.213 -0.823 -1.564
H -1.644 1.358 -2.556
H 0.467 3.937 -0.841
H 0.046 3.323 -2.440
H -1.185 4.072 -1.433
H 0.304 2.499 1.073
H -0.276 0.325 2.067

26
transition state, 51.6 kcal/mol above the reactant
C 1.253 -0.977 0.511
C 0.783 -2.318 0.633
C -0.289 -2.951 0.775
C -1.789 -1.614 1.023
C 2.337 -0.685 1.533
F 2.731 0.644 1.486
C -1.299 -0.525 0.313
C -1.752 -0.213 -0.998
C -1.235 0.844 -1.685
C -0.236 1.698 -1.099
C 0.178 2.937 -1.838
C 0.281 1.377 0.111
C -0.068 0.114 0.787
H 1.596 -0.750 -0.499
H -0.742 -3.919 0.812
H -1.688 -1.631 2.100
H -2.647 -2.144 0.629
H 3.217 -1.293 1.338
H 1.969 -0.889 2.539
H -2.555 -0.801 -1.424
H -1.616 1.087 -2.669
H 0.930 3.491 -1.283
H 0.591 2.684 -2.816
H -0.678 3.593 -2.008
H 1.030 2.008 0.567
H -0.030 0.186 1.874

26
product, +32.2 kcal/mol relative to the reactant
C 1.005 -1.074 0.370
C 0.688 -2.431 0.816
C 0.471 -3.541 1.233
C -2.273 -1.315 0.905
C 2.370 -0.730 0.962
F 2.914 0.391 0.359
C -1.443 -0.516 0.218
C -1.765 -0.063 -1.128
C -1.161 1.021 -1.649
C -0.202 1.802 -0.867
C 0.229 3.129 -1.411
C 0.251 1.317 0.300
C -0.115 -0.063 0.779
H 1.093 -1.064 -0.719
H 0.263 -4.524 1.577
H -2.052 -1.621 1.918
H -3.186 -1.679 0.455
H 3.061 -1.555 0.804
H 2.283 -0.531 2.031
H -2.544 -0.581 -1.673
H -1.432 1.375 -2.634
H 0.907 3.633 -0.725
H 0.742 3.001 -2.366
H -0.630 3.776 -1.591
H 0.965 1.885 0.879
H -0.167 -0.084 1.871

Bond lengths, start to saddle to product (Å; atoms in order): C3–C4 1.51, 2.02, 3.55; C1–C13 3.76, 1.74, 1.56